Calculated barriers (electronic energies, gas phase; closed-shell steps only; ±0.5 kcal/mol)

C/N=C/CN

| product | barrier (kcal/mol) |
|---|---|
| CNC1CN1 | 62.0 |
| CN/C=C/N | 66.7 |
| [CH2-]/[NH+]=C/CN | 75.2 |
| C=CN=C.N | 81.3 |
| C=N/C=C/N.[H][H] | 87.2 |

---

C#CC/C=N/CO

| product | barrier (kcal/mol) |
|---|---|
| C=C1CC1/N=C/O | 47.6 |
| C#CCC=N.C=O | 47.7 |
| C=C1CC1/N=C\O | 52.1 |
| C#C/C=C/NCO | 63.4 |
| C=NC1C/C1=C/O | 80.8 |

---

C/N=C/C(F)(F)F

| product | barrier (kcal/mol) |
|---|---|
| CN1C(F)C1(F)F | 84.3 |
| CN=C=C(F)F.F | 89.2 |
| C=NC=C(F)F.F | 96.1 |

---

OC/N=C\c1ccco1

| product | barrier (kcal/mol) |
|---|---|
| C=O.N=Cc1ccco1 | 45.0 |
| C=N/C=C1/OC=CC1O | 67.7 |